Lowest calculated barriers found (electronic energies, gas phase; reactants and products apart; closed-shell steps only; from a machine-learned potential)

C/C(O)=C(\N)Br.OC#CCCS
  C[C@@](O)(C(=C=O)CCS)[C@@H](N)Br   Ea = 0.58 ± 0.04 eV   ΔE -2.43 ± 0.04 eV
  C[C@@](O)(C(O)=C=CCS)[C@@H](N)Br   Ea = 1.53 ± 0.04 eV   ΔE -1.54 ± 0.04 eV
  C[C@@](O)(SCCC#CO)[C@@H](N)Br   Ea = 1.64 ± 0.04 eV   ΔE -1.02 ± 0.04 eV
CC(C)NC(C)(O)O
  CC(=O)O.CC(C)N   Ea = 1.36 ± 0.02 eV   ΔE -0.15 ± 0.02 eV
  CC(=O)NC(C)C.O   Ea = 1.38 ± 0.02 eV   ΔE -0.35 ± 0.02 eV
  C/C(O)=N/C(C)C.O   Ea = 2.01 ± 0.02 eV   ΔE 0.29 ± 0.02 eV
  C.CC(C)NC(=O)O   Ea = 2.96 ± 0.02 eV   ΔE -0.67 ± 0.02 eV
  C=C(O)O.CC(C)N   Ea = 3.11 ± 0.02 eV   ΔE 1.02 ± 0.02 eV
O=NC1(Cl)CNC1
  C=NC/C(Cl)=N\O   Ea = 1.24 ± 0.02 eV   ΔE -0.90 ± 0.02 eV
  [O-]NC1(Cl)C=[NH+]C1   Ea = 1.82 ± 0.02 eV   ΔE 1.15 ± 0.02 eV
  [O-][N+]1=C(Cl)CNC1   Ea = 2.17 ± 0.09 eV   ΔE -1.06 ± 0.02 eV
  O=NC1(CCl)CN1   Ea = 2.94 ± 0.02 eV   ΔE -0.15 ± 0.02 eV
OC12[BH2-][NH+]1C2
  OC1BNC1   Ea = 0.76 ± 0.02 eV   ΔE -1.27 ± 0.02 eV
  BNC[C]O   Ea = 0.81 ± 0.02 eV   ΔE 0.38 ± 0.02 eV
  O=C1BNC1.[H][H]   Ea = 1.73 ± 0.02 eV   ΔE -0.29 ± 0.02 eV
  BNC.[C-]#[O+]   Ea = 3.19 ± 0.02 eV   ΔE -1.82 ± 0.02 eV
C/C=C1/C=CO1.C=NC(C)Br
  C/C=C1\OCC1C/N=C(/C)Br   Ea = 1.13 ± 0.03 eV   ΔE -1.69 ± 0.03 eV
  CCC1(C/N=C(/C)Br)C=CO1   Ea = 1.34 ± 0.03 eV   ΔE -1.45 ± 0.03 eV
  C[C@@H](Br)/N=C\[C@H](C)[C@@H]1C=CO1   Ea = 2.55 ± 0.03 eV   ΔE -0.96 ± 0.03 eV
  C[C@@H](Br)/N=C/[C@H](C)C1=CCO1   Ea = 2.58 ± 0.04 eV   ΔE -1.25 ± 0.03 eV
C/C=C/N(PC)C(C)O
  CC/C=N/PC.CC=O   Ea = 1.69 ± 0.03 eV   ΔE 0.54 ± 0.03 eV
  CC/C=[N+](\[P-]C)C(C)O   Ea = 1.72 ± 0.03 eV   ΔE 0.80 ± 0.03 eV
  C/C=C/NPC.CC=O   Ea = 2.05 ± 0.03 eV   ΔE 0.54 ± 0.03 eV
  CC/C=N\PC.CC=O   Ea = 2.07 ± 0.03 eV   ΔE 0.56 ± 0.03 eV
  CP[C@@H](C)/C=N/[C@@H](C)O   Ea = 2.15 ± 0.03 eV   ΔE -0.03 ± 0.03 eV
  C=CO.CC/C=N\PC   Ea = 2.52 ± 0.03 eV   ΔE 0.97 ± 0.03 eV
  C=CN(/C=C/C)PC.O   Ea = 2.71 ± 0.03 eV   ΔE 0.64 ± 0.03 eV
  C.C/C=C/N(C=O)PC   Ea = 3.51 ± 0.03 eV   ΔE -0.13 ± 0.03 eV
FCC1(F)CCPC1
  F.FCC1=CPCC1   Ea = 2.46 ± 0.02 eV   ΔE 0.65 ± 0.02 eV
  F.F/C=C1/CCPC1   Ea = 2.65 ± 0.02 eV   ΔE 0.73 ± 0.02 eV
  F.F/C=C1\CCPC1   Ea = 2.67 ± 0.02 eV   ΔE 0.71 ± 0.02 eV
  F.FCC1=CCPC1   Ea = 2.70 ± 0.02 eV   ΔE 0.59 ± 0.03 eV
  C=C(CF)CCPF   Ea = 3.09 ± 0.03 eV   ΔE 0.14 ± 0.02 eV
  CPCC/C(F)=C/F   Ea = 4.16 ± 0.09 eV   ΔE 1.07 ± 0.02 eV
O=NC#CC1(Cl)CCCC1=O
  O=C1C[C@@H]2C[C@@]1(Cl)[C@@H]2C#[N+][O-]   Ea = 1.95 ± 0.03 eV   ΔE -1.07 ± 0.03 eV
  O=N/C=C1\[C@@H]2CC(=O)[C@@]1(Cl)C2   Ea = 2.48 ± 0.09 eV   ΔE -0.68 ± 0.03 eV
  O=C=CCCC(Cl)=C=CN=O   Ea = 2.66 ± 0.04 eV   ΔE 0.38 ± 0.03 eV
  O=NC1=C=C(Cl)CCC1.[C-]#[O+]   Ea = 3.00 ± 0.03 eV   ΔE 0.49 ± 0.09 eV
  O=NC#CC1(Cl)CCC=C1O   Ea = 3.43 ± 0.03 eV   ΔE 0.37 ± 0.03 eV
  O=C1CC[C@@H]2[C@H](C#[N+][O-])[C@]12Cl   Ea = 3.96 ± 0.09 eV   ΔE -1.14 ± 0.03 eV
CC1C=C(O)OC1
  C[C@@H]1C[C@@H]1C(=O)O   Ea = 2.08 ± 0.01 eV   ΔE -0.60 ± 0.01 eV
  CC(C=C=O)CO   Ea = 2.23 ± 0.01 eV   ΔE 0.37 ± 0.01 eV
  CC1COC(=O)C1   Ea = 2.37 ± 0.01 eV   ΔE -1.07 ± 0.01 eV
  CC(C)=CC(=O)O   Ea = 2.60 ± 0.01 eV   ΔE -0.97 ± 0.01 eV
COSC(O)P.N=C=CCCO
  COS[C@@H](O)P[C@H](C=N)CCO   Ea = 1.72 ± 0.09 eV   ΔE -1.33 ± 0.04 eV
  N/C(=C/CCO)COSC(O)P   Ea = 3.40 ± 0.04 eV   ΔE -1.38 ± 0.04 eV
CC1=NC2NCC=C2CC1=O
  CC(=N)C(=O)CC1=CCN=C1   Ea = 2.40 ± 0.03 eV   ΔE 0.14 ± 0.03 eV
  CC(=N)C(=O)Cc1cc[nH]c1   Ea = 2.56 ± 0.03 eV   ΔE -0.47 ± 0.03 eV
  C=C1NC2NCC=C2CC1=O   Ea = 3.00 ± 0.03 eV   ΔE 0.26 ± 0.03 eV
  C=CC1CC(=O)C(C)=NC1=N   Ea = 3.19 ± 0.09 eV   ΔE 0.08 ± 0.03 eV
  C=NC1N=C(C)C(=O)CC1=C   Ea = 3.98 ± 0.03 eV   ΔE 0.62 ± 0.03 eV
C[Si]1(C)COC1=O
  C[Si]1(C)CO1.[C-]#[O+]   Ea = 1.40 ± 0.02 eV   ΔE 0.19 ± 0.02 eV
  C=[Si](C)C.O=C=O   Ea = 2.22 ± 0.09 eV   ΔE 0.17 ± 0.02 eV
  C=O.C[Si](C)=C=O   Ea = 2.25 ± 0.02 eV   ΔE 2.24 ± 0.02 eV
  C[Si](C)(C=O)C=O   Ea = 2.99 ± 0.02 eV   ΔE 0.75 ± 0.02 eV
  C=[Si](C)CO.[C-]#[O+]   Ea = 3.03 ± 0.02 eV   ΔE 1.90 ± 0.02 eV
  C=[Si](C)C(=O)OC   Ea = 3.70 ± 0.02 eV   ΔE 1.21 ± 0.02 eV